Loss of methane, calculated (gas phase, electronic energies; products apart; closed-shell steps only; machine-learned potential)

barrier, reaction energy in kJ/mol
CCCSC(C)/C(CC)=N\O>>C.CCCS/C=C(\CC)N=O  299 ± 3  114 ± 3
C=NCCCC(C)O>>C.C=NCCCC=O  383 ± 2  58 ± 2
C=CC(C)/C(N)=N/SC>>C.C=CC(C)C(=N)N=S  359 ± 3  190 ± 9
CC1C(N)=C1N>>C.N=C1C=C1N  315 ± 2  36 ± 2
CNCB(C)N>>C.CNCB=N  347 ± 2  144 ± 2
CC(=O)[C@H]1CC[C@H](CO)CC1>>C.O=C=C1CCC(CO)CC1  375 ± 2  112 ± 2